Calculated reactions, lowest barriers found (gas phase, no zero-point energy; reactants and products apart; closed-shell steps only; machine-learned potential)

**C=C1CSSC1.C[C@H](S)[C@H]1CS1**
  C[C@H](SC1(C)CSSC1)[C@H]1CS1   barrier 50.2 ± 2.2 kcal/mol, reaction energy -21.4 ± 0.8 kcal/mol


**FC1=COC1.O=c1nn[nH][nH]1**
  FC1=COC1.Oc1nn[nH]n1   barrier 19.5 ± 0.8 kcal/mol, reaction energy -15.8 ± 0.8 kcal/mol
  O=c1[nH]nnn1[C@H]1OC[C@@H]1F   barrier 21.5 ± 0.8 kcal/mol, reaction energy -60.3 ± 0.8 kcal/mol
  O[C@]1([C@@H]2OC=C2F)N=NNN1   barrier 44.2 ± 0.8 kcal/mol, reaction energy -4.4 ± 0.8 kcal/mol
  O=C1NNN(C2OC=C2F)N1   barrier 45.5 ± 0.9 kcal/mol, reaction energy -7.9 ± 0.8 kcal/mol
  FC1=COC2(N=NNN2)OC1   barrier 60.9 ± 0.8 kcal/mol, reaction energy -29.3 ± 0.8 kcal/mol


**C=C(OC)PC(C)(C)C**
  CO/C(C)=P\C(C)(C)C   barrier 58.5 ± 0.6 kcal/mol, reaction energy 1.1 ± 0.6 kcal/mol
  COC1CP1C(C)(C)C   barrier 59.3 ± 2.1 kcal/mol, reaction energy 2.5 ± 0.6 kcal/mol
  C=C=PC(C)(C)C.CO   barrier 61.7 ± 0.6 kcal/mol, reaction energy 26.6 ± 0.6 kcal/mol
  CO/C(C)=P/C(C)(C)C   barrier 68.5 ± 0.6 kcal/mol, reaction energy -0.5 ± 0.6 kcal/mol
  C.C=C(OC)P=C(C)C   barrier 88.5 ± 2.1 kcal/mol, reaction energy 19.2 ± 0.6 kcal/mol
  C=CPC(C)(C)C.C=O   barrier 105.2 ± 0.7 kcal/mol, reaction energy 14.6 ± 0.6 kcal/mol
  C#CPC(C)(C)C.CO   barrier 106.4 ± 0.6 kcal/mol, reaction energy 29.0 ± 0.6 kcal/mol


**NCCCC(S)CF**
  C=C(S)CCCN.F   barrier 64.2 ± 0.6 kcal/mol, reaction energy 10.8 ± 0.6 kcal/mol
  NCCC/C=C/F.S   barrier 73.2 ± 0.7 kcal/mol, reaction energy 21.5 ± 0.6 kcal/mol
  C=CCC(S)CF.N   barrier 73.7 ± 0.6 kcal/mol, reaction energy 15.7 ± 0.6 kcal/mol
  CCCN.FCC=S   barrier 78.7 ± 0.6 kcal/mol, reaction energy 25.7 ± 0.6 kcal/mol
  NCCCCC(F)S   barrier 95.4 ± 0.6 kcal/mol, reaction energy -1.0 ± 0.6 kcal/mol


**S=C(N=C(Cl)Cl)C1=NNC1**
  C=C(N=N)C(=S)N=C(Cl)Cl   barrier 30.6 ± 0.7 kcal/mol, reaction energy -1.2 ± 0.7 kcal/mol
  S=C(N=C(Cl)Cl)C1[CH-][NH+]=N1   barrier 50.8 ± 0.7 kcal/mol, reaction energy 29.6 ± 0.7 kcal/mol
  C=[NH+]N=C=C([S-])N=C(Cl)Cl   barrier 51.8 ± 0.7 kcal/mol, reaction energy 40.4 ± 0.7 kcal/mol
  S/C(N=C(Cl)Cl)=C1\[CH-][NH+]=N1   barrier 56.1 ± 0.7 kcal/mol, reaction energy 34.7 ± 0.7 kcal/mol
  [S-]/C(N=C(Cl)Cl)=C1\CN=[NH+]1   barrier 61.5 ± 0.7 kcal/mol, reaction energy 13.9 ± 0.7 kcal/mol


**N=C1N=C1C(=O)F.S=NC1C=C1S**
  O=C(F)[C@]12N=C1N[C@@H]1[C@H](N=S)[C@@]12S   barrier 17.3 ± 2.2 kcal/mol, reaction energy -40.5 ± 2.2 kcal/mol